Isomers, calculated energies in kcal/mol (gas phase, electronic energies; best shapes found; machine-learned potential, ±0.5 kcal/mol)

CC(=N)/C=N/O  0.0
C=C(N)/C=N/O  1.9
C/C(N)=C\N=O  9.9
NC1=CN(O)C1  30.2
N=C1CC1NO  39.9

C=C=NC(=C)/C(C)=C\C  0.0
C#C/N=C(C)/C(C)=C\C  6.9
C#CN/C(C)=C(/C)C=C  12.5
C#CN1[C@@H](C)[C@]1(C)C=C  27.7